Calculated relative energies of isomers, kcal/mol (gas phase, no zero-point energy; best shapes found; machine-learned potential)

C=C(C)/C(C)=C/CCl < CC(C)=C(C)/C=C/Cl < C=C/C(C)=C(/C)CCl < C=CC(C)(Cl)C(=C)C < CC1=C(C)C(CCl)C1
0.0, 0.3 ± 0.6, 1.3 ± 0.6, 3.8 ± 0.6, 4.5 ± 0.6

---

N#CNCSNC(=O)F < N=C=NCSNC(=O)F < N#CN(CSN)C(=O)F < N#CN1CSNC1(O)F < N=C=NCS/N=C(\O)F
0.0, 3.3 ± 0.6, 5.6 ± 0.6, 14.3 ± 0.6, 20.6 ± 0.7

---

CC1=CC=CCO1 < C=C/C=C\C(C)=O < CC1C=CC=CO1 ≈ C=C1C=CCCO1 < C[C@]12C=CC[C@H]1O2 < C[C@]12C[C@H]1C=CO2
0.0, 0.8 ± 0.3, 1.7 ± 0.3, 1.7 ± 0.3, 10.7 ± 0.3, 12.8 ± 0.3

---

CC(S)(C=O)COC=C=NN < CC(=S)C(CO)OC=C=NN < C[C@]1(S)[C@H](O)[C@H]1OC=C=NN
0.0, 9.2 ± 0.8, 18.3 ± 0.8